Calculated barriers (electronic energies, gas phase; from a machine-learned potential, ±0.6 kcal/mol)

Reactions of C/C=C(\Cl)NC(C)=O

| product | barrier (kcal/mol) | kind |
|---|---|---|
| C/C=C(Cl)/N=C(\C)O | 43.1 | [1,3] hydrogen shift |
| CC=C=NC(C)=O.Cl | 48.3 | loss of hydrogen chloride |
| C=C=O.CCC(=N)Cl | 66.0 | loss of ketene |
| CC/C(Cl)=N/C(C)=O | 70.5 | [1,3] hydrogen shift |
| CC#CCl.CC(=N)O | 74.8 |  |
| C.C/C=C(\Cl)N=C=O | 85.0 | loss of methane |